Easiest reactions found, calculated (gas phase, no zero-point energy; reactants and products apart; closed-shell steps only; from a machine-learned potential)

reaction, barrier, reaction energy (kcal/mol)
C=c1onc(C)c1=C.S=CC1=CS1>>Cc1noc2c1C[C@@]1(C=S)S[C@H]1C2,-1.9 ± 0.9,-89.8 ± 0.9
C=c1onc(C)c1=C.S=CC1=CS1>>Cc1noc2c1CC(C1=CS1)SC2,1.7 ± 1.0,-53.3 ± 0.9
CC(=O)[C@@H](C)[C@H](N)O>>CC(=O)C(C)C=O.N,41.5 ± 0.6,13.9 ± 0.6
CC(=O)[C@@H](C)[C@H](N)O>>C/C=C(\C)O.N=CO,43.9 ± 0.6,24.9 ± 0.6
CC(=O)[C@@H](C)[C@H](N)O>>CC(=O)C(C)C=N.O,57.1 ± 0.6,15.8 ± 0.6
CC(=O)[C@@H](C)[C@H](N)O>>C=C(O)[C@@H](C)[C@H](N)O,71.0 ± 0.6,11.1 ± 0.6
C#CC(=C)SN.CSCN=S>>CSCN1CC(SN)=C=CS1,8.0 ± 2.1,-27.7 ± 2.1
C#CC(=C)SN.CSCN=S>>C=C(SN)C(=C)S/N=C/SC,19.6 ± 2.1,-59.3 ± 2.1
C#CN(CC)C(C)(S)S>>C=C=NCC.CC(=S)S,27.2 ± 0.6,-5.8 ± 0.6
C#CN(CC)C(C)(S)S>>C#CN(CC)C(C)=S.S,33.5 ± 0.6,-0.8 ± 0.6
C#CN(CC)C(C)(S)S>>C#CNCC.CC(=S)S,35.0 ± 0.6,8.8 ± 0.6
C#CN(CC)C(C)(S)S>>C=C.C=C=NC(C)(S)S,48.8 ± 0.6,6.3 ± 0.7
C#CN(CC)C(C)(S)S>>C=C(S)S.C=C=NCC,50.1 ± 0.7,4.1 ± 0.6
CCS/C(=N\C)NC>>C=C.CNC(=S)NC,48.5 ± 0.6,11.3 ± 0.6
CCS/C(=N\C)NC>>CCS.CN=C=NC,52.3 ± 0.6,23.8 ± 0.6
CCS/C(=N\C)NC>>C=NC(=S)NC.CC,63.5 ± 0.6,8.7 ± 0.6
CN[C@@]12C[C@@H]1CC2=O>>C=CCC(=C=O)NC,23.3 ± 0.6,5.0 ± 0.6
CN[C@@]12C[C@@H]1CC2=O>>C/N=C1\C(=O)CC1C,62.1 ± 2.1,-11.4 ± 0.6
CN[C@@]12C[C@@H]1CC2=O>>C/N=C1\CCCC1=O,72.0 ± 2.1,-26.9 ± 0.6
C[C@@H](O)[C@H](Br)OC(F)=S>>C[C@H]1O[C@](F)(S)O[C@H]1Br,36.9 ± 0.6,-6.6 ± 0.7
C[C@@H](O)[C@H](Br)OC(F)=S>>C[C@H]1OC(=S)O[C@H]1Br.F,51.9 ± 0.6,-4.2 ± 0.7
C[C@@H](O)[C@H](Br)OC(F)=S>>CC(O)C=O.FC(=S)Br,52.6 ± 0.7,20.7 ± 0.6
C[C@@H](O)[C@H](Br)OC(F)=S>>C[C@H](Br)[C@@H](O)OC(F)=S,57.7 ± 0.7,-9.9 ± 0.6
C[C@@H](O)[C@H](Br)OC(F)=S>>Br.CC(C=O)OC(F)=S,59.0 ± 0.7,9.1 ± 0.6
C[C@@H](O)[C@H](Br)OC(F)=S>>C=CC(Br)OC(F)=S.O,73.1 ± 0.6,15.5 ± 0.6
C=C(Cl)C=N.O=CCC(=O)F>>N=C[C@@H](Cl)C[C@@H](C=O)C(=O)F,78.8 ± 0.8,-21.0 ± 0.8